[1,5] hydrogen shift: 15 computed examples (electronic energies, gas phase; closed-shell steps only)

barrier, reaction energy in eV
C/C(N)=C1\CCOC1=S → CC(=N)C1=C(S)OCC1: 0.69 ± 0.03, 0.66 ± 0.03
NC(N)/N=C\C(Br)=C/Cl → NC(N)=N/C=C(/Br)CCl: 1.70 ± 0.03, -1.12 ± 0.03
C=C/C(=N\C)NP → C=N/C(=C\C)NP: 1.75 ± 0.02, 0.24 ± 0.02
N/C=C\c1ccccc1 → N=C/C=C1/C=CC=CC1: 1.91 ± 0.03, 1.22 ± 0.03
C=C(N)SC1=CC1 → C=C([NH-])[S+]=C1CC1: 2.03 ± 0.02, 1.31 ± 0.09
C=C(OC)OC[SiH2]C → CO/C(C)=[O+]/C[SiH-]C: 2.30 ± 0.02, 2.13 ± 0.02
CN1CC=NC2=CNC21N → CN1C=CN=C2CNC21N: 2.41 ± 0.03, -0.44 ± 0.03
C[C@@H]1C2=C(O)C=C[C@H]21 → CC1=C2C(O)=CCC12: 2.52 ± 0.01, 0.78 ± 0.01
C=C1C=C(C)C(C)OC1 → CC1=CC(C)=C(C)OC1: 2.83 ± 0.02, -0.16 ± 0.02
O=C/C=C/CS → O/C=C\C=C/S: 2.89 ± 0.02, 0.23 ± 0.02
CC/C(C=C=N)=C/CO → CC/C(=C\C#N)CCO: 3.08 ± 0.03, -1.11 ± 0.03
C/N=C(N)/C(C)=C(/C)O → C=C(O)/C(C)=C(/N)NC: 3.19 ± 0.03, 0.86 ± 0.03
O=C/C=C/CS → O/C=C/C=C/S: 3.81 ± 0.02, 0.28 ± 0.02
C/N=C(\CBr)C(=O)C(C)CO → C=N/C(CBr)=C(/O)C(C)CO: 3.86 ± 0.04, 0.46 ± 0.03
C=Cc1cccc(O)c1 → C=CC1=CC(=O)C=CC1: 4.95 ± 0.02, 0.63 ± 0.02